[1,5] hydrogen shift: 10 computed examples (gas phase, no zero-point energy; closed-shell steps only; ±0.6 kcal/mol)

reaction energy, barrier in kcal/mol
C=CC1=C(O)SN(C)N1C>>C/C=C1\C(=O)SN(C)N1C  -18  22
CCSC(N)=C=NC>>C=N/[C-]=C(/N)[SH+]CC  +60  63
NC(C#CBr)=C(O)O>>NC(=C=CBr)C(=O)O  -27  31
C=NC1(F)NCC=C(C)C1=O>>C=NC1(F)NC=CC(C)=C1O  +2  77
OC1=NNC2=C1CC2>>OC1=C2CCC2N=N1  +17  50
C1=CNC2CC2=N1>>C1=N[C@@H]2C[C@H]2N=C1  +20  58
CCC/C(C)=C(/Cl)N=O>>CC/C=C(C)\C(Cl)=N/O  -11  25
CC(=S)/C(F)=C(/F)CCl>>C/C(S)=C(F)/C(F)=C/Cl  +2  27
C=C1C(=O)N=NCC1O>>C=C1C(O)=NN=CC1O  -8  77
C/N=N/[C@@H](C)[C@H](C)S>>C/[NH+]=N/[C@@H](C)[C@H](C)[S-]  +24  25